Calculated relative energies of isomers, eV (electronic energies, gas phase; best shapes found; ±0.02 eV)

N=C1CC2CON1O2 < C1ON=C2CC1ON2 < C1ONC2=NOC1C2
0.00, 1.73, 1.79

N=C1CCC2CC2=N1 < NC1=CCC2CC2=N1 < NC1=NC2=C(CC1)C2 < CCC1=C(N=C=N)C1 < C=C(N)/N=C1/CC1=C < NC1CCC2=CC2=N1
0.00, 0.23, 0.63, 0.82, 1.02, 1.19